Lowest calculated barriers found (gas phase, electronic energies; reactants and products apart; closed-shell steps only)

C#C[C@@H]1S[C@H]1O.C=C=C(Br)OCl

| product | reaction energy (kcal/mol) | barrier (kcal/mol) | kind |
|---|---|---|---|
| C=C(/C=[C-]\C1C(O)[S+]1Cl)C(=O)Br | -43.5 ± 2.2 | 6.8 ± 2.2 |  |
| C=C(C(=O)Br)/C(=C\Cl)[C@@H]1S[C@H]1O | -119.9 ± 0.8 | 12.8 ± 2.2 |  |
| C#C[C@](Br)(/C=C/[C@@H]1S[C@H]1O)OCl | -38.6 ± 0.8 | 33.6 ± 0.9 | addition |
| C=C[C@](Br)(C=C=C1S[C@H]1O)OCl | -38.1 ± 0.8 | 36.8 ± 0.8 | addition |

---

O=C=C1NNCCO1

| product | reaction energy (kcal/mol) | barrier (kcal/mol) | kind |
|---|---|---|---|
| O=C=C=NNCCO | 0.5 ± 0.6 | 73.5 ± 0.6 |  |
| O=C=C1[NH2+]N[CH-]CO1 | 77.8 ± 0.7 | 78.6 ± 0.7 | hydrogen shift |
| C=CNNC(O)=C=O | 1.3 ± 0.6 | 79.5 ± 0.6 |  |

---

C=C(Br)[C@@]1(C)[C@H](F)CC1(C)C

| product | reaction energy (kcal/mol) | barrier (kcal/mol) | kind |
|---|---|---|---|
| C=C(C)CC(F)/C(C)=C(\C)Br | -2.0 ± 0.8 | 44.1 ± 0.8 |  |

---

BC1=C=NCCC1

| product | reaction energy (kcal/mol) | barrier (kcal/mol) | kind |
|---|---|---|---|
| B=C1C=NCCC1 | -8.8 ± 0.5 | 22.8 ± 0.5 | [1,3] hydrogen shift |
| BC(=C)C#N.C=C | -3.1 ± 0.5 | 23.7 ± 0.5 | retro-[4+2] cycloaddition |
| BC#CN=C.C=C | 28.5 ± 0.5 | 46.5 ± 0.5 | retro-[4+2] cycloaddition |
| BC(=C=N)CC=C | -12.4 ± 0.5 | 59.1 ± 0.5 |  |

---

CC1=C=C(C)N=CC1

| product | reaction energy (kcal/mol) | barrier (kcal/mol) | kind |
|---|---|---|---|
| C=C/N=C(/C)C#CC | -12.4 ± 0.6 | 23.7 ± 0.6 | ring opening |
| C#N.C=C(C)C#CC | -3.5 ± 0.6 | 30.8 ± 0.6 | retro-[4+2] cycloaddition |
| CC1=NC(C)CC#C1 | 10.6 ± 0.6 | 73.9 ± 0.6 | [1,5] shift of a group |

---

CCN(C)C(C)(C)C(=O)F

| product | reaction energy (kcal/mol) | barrier (kcal/mol) | kind |
|---|---|---|---|
| CCN(C)C(C)(C)F.[C-]#[O+] | 8.9 ± 0.7 | 44.0 ± 0.8 | loss of carbon monoxide |
| C=NCC.CC(C)=C(O)F | 33.6 ± 0.7 | 60.1 ± 0.7 |  |
| C=C(C)C(=O)F.CCNC | 15.1 ± 0.7 | 66.9 ± 0.7 |  |
| C=C.CNC(C)(C)C(=O)F | 19.4 ± 0.7 | 69.5 ± 0.7 | loss of ethylene |
| CN1CCC(O)(F)C1(C)C | -2.5 ± 0.7 | 77.7 ± 0.8 |  |
| CN(CCF)C(C)(C)C=O | 19.1 ± 0.7 | 100.4 ± 0.7 |  |

---

CC(=O)N/C=C/C=O

| product | reaction energy (kcal/mol) | barrier (kcal/mol) | kind |
|---|---|---|---|
| C/C(O)=N\C=C\C=O | 13.1 ± 0.6 | 47.9 ± 0.6 | [1,3] hydrogen shift |
| CC(=O)/N=C/CC=O | 13.8 ± 0.6 | 73.9 ± 0.6 | [1,3] hydrogen shift |
| C=C=O.N=CCC=O | 45.4 ± 0.6 | 82.1 ± 0.6 | loss of ketene |
| CC(=O)/N=C\CC=O | 14.8 ± 0.6 | 82.2 ± 0.6 |  |
| C.O=C=N/C=C/C=O | 19.6 ± 0.6 | 87.7 ± 0.6 | loss of methane |

---

O=C/C=C\CCO

| product | reaction energy (kcal/mol) | barrier (kcal/mol) | kind |
|---|---|---|---|
| C=C/C=C\O.C=O | 26.3 ± 0.3 | 43.1 ± 0.3 | loss of formaldehyde |
| O=CCC/C=C\O | -1.1 ± 0.3 | 53.0 ± 0.3 |  |
| OC1CCC=CO1 | -10.8 ± 0.3 | 67.9 ± 0.3 |  |
| O=CC1CCCO1 | -6.8 ± 0.3 | 77.8 ± 0.3 |  |
| C/C=C\C=O.C=O | 19.1 ± 0.3 | 93.2 ± 0.3 | loss of formaldehyde |

---

O=C/C=C\C=O

| product | reaction energy (kcal/mol) | barrier (kcal/mol) | kind |
|---|---|---|---|
| C1=C[C@@H]2O[C@@H]2O1 | 16.0 ± 0.3 | 33.8 ± 0.3 |  |
| O=C1CC=CO1 | -22.3 ± 0.3 | 39.0 ± 0.2 |  |
| O=C=C/C=C\O | 4.2 ± 0.2 | 39.3 ± 0.2 | [1,5] hydrogen shift |
| O=CC1C=CO1 | 25.5 ± 0.3 | 50.8 ± 0.3 | ring closure (ring of 4) |
| O=C=CC1CO1 | 21.5 ± 0.2 | 58.9 ± 0.3 |  |

---

O=C/C=C\CCl

| product | reaction energy (kcal/mol) | barrier (kcal/mol) | kind |
|---|---|---|---|
| O/C=C\C=C\Cl | 4.1 ± 0.4 | 30.6 ± 0.4 | [1,5] hydrogen shift |
| C=CC=C=O.Cl | 13.7 ± 0.4 | 58.1 ± 0.5 | loss of hydrogen chloride |

---

COC/C=C\C=O

| product | reaction energy (kcal/mol) | barrier (kcal/mol) | kind |
|---|---|---|---|
| COC1CC=CO1 | -9.3 ± 0.3 | 52.2 ± 0.3 |  |

---

O=C/C=C/O

| product | reaction energy (kcal/mol) | barrier (kcal/mol) | kind |
|---|---|---|---|
| OC1C=CO1 | 26.3 ± 0.2 | 40.3 ± 0.2 | ring closure (ring of 4) |
| O=CCC=O | 0.0 ± 0.2 | 60.3 ± 0.2 | [1,3] hydrogen shift |
| C#CC=O.O | 37.3 ± 0.2 | 84.4 ± 0.2 | loss of water |
| O=C=CC=O.[H][H] | 26.4 ± 0.2 | 87.8 ± 0.2 | loss of hydrogen |